Computed activation energies (gas phase, no zero-point energy; relative to separate molecules; closed-shell steps only; machine-learned potential, ±3 kJ/mol)

reaction, barrier (kJ/mol)
C=CC=C.C=CCCN >> NCCC1CC=CCC1  102
C=CC=C.C=CCCN >> C=CC(C)C/C=C/CN  158
C=CC(=C)OC.NCOC(F)(F)F >> C=C(CCNCOC(F)(F)F)OC  234
C/C=C\C=O.CN(C)C >> CC/C=C\OCN(C)C  151
NN.O=C/C=C/CO >> NNC(/C=C\O)CO  60
NN.O=C/C=C/CO >> C=CCO.NNC=O  263
C=C1S[C@@H](C)N(CC)[C@H]1N >> C=CN(CC)C(N)C(C)=S  220
C=C1S[C@@H](C)N(CC)[C@H]1N >> C=C(C=N)SC(C)NCC  235
CC[C@@H](O)C(=S)C[C@H](N)OC >> CCC(O)C(=S)CC=N.CO  242
CC[C@@H](O)C(=S)C[C@H](N)OC >> C/C=C/O.COC(N)CC=S  255
CC[C@@H](O)C(=S)C[C@H](N)OC >> CC.COC(N)CC(=S)C=O  400
C/C=C/N(C)P.C=CCCl >> C=CCC(C)/C=[N+](\C)P.[Cl-]  158
C/C=C/N(C)P.C=CCCl >> CCC(C/C=C/Cl)N(C)P  159
C/C=C/N(C)P.C=CCCl >> CN(P)/C=C/CCCCCl  350
OC1(P)CSCC[SiH2]1 >> O.P=C1CSCC[SiH2]1  215
OC1(P)CSCC[SiH2]1 >> O=C1CSCC[SiH2]1.P  236
OC1(P)CSCC[SiH2]1 >> O[C@@H]1CSCC[Si@@H]1P  288
OC1(P)CSCC[SiH2]1 >> OC(=P)CSCC[SiH3]  298
OC1(P)CSCC[SiH2]1 >> O.PC1=[SiH]CCSC1  304
OC1(P)CSCC[SiH2]1 >> C=C[SiH2]C(O)(P)CS  335
OC1(P)CSCC[SiH2]1 >> CSCC[SiH2]C(=O)P  402